Easiest reactions found, calculated (gas phase, electronic energies; reactants and products apart; machine-learned potential)

# CC(Br)OC=N.CC1=C(N)P1
  C[C@@H](Br)O[C@H](N)[C@]1(C)PC1=N   energy change -19.2 ± 0.8 kcal/mol   Ea = 35.6 ± 0.8 kcal/mol  (addition)
  C[C@@H](Br)OCN[C@]1(C)PC1=N   energy change -9.5 ± 0.8 kcal/mol   Ea = 46.7 ± 0.8 kcal/mol  (addition)


# CC#CC(=S)/C(C)=N\O
  CC#C/C(S)=C(\C)N=O   energy change +8.5 ± 2.1 kcal/mol   Ea = 14.6 ± 0.6 kcal/mol  ([1,5] hydrogen shift)
  CC#CC([S-])C(C)=[N+]=O   energy change +41.6 ± 2.1 kcal/mol   Ea = 51.8 ± 2.1 kcal/mol  ([1,4] hydrogen shift)
  C=C=C=C1SC1(C)NO   energy change +26.8 ± 0.6 kcal/mol   Ea = 61.7 ± 0.6 kcal/mol
  C#CC.Cc1[c-][s+]on1   energy change +38.3 ± 0.6 kcal/mol   Ea = 64.5 ± 0.6 kcal/mol


# CC(Cl)C1=CNO1.CCC(O)C=S
  CC/C(O)=C\S[C@@]1([C@H](C)Cl)CNO1   energy change -29.6 ± 0.9 kcal/mol   Ea = 28.6 ± 0.9 kcal/mol  (addition)